Isomers, calculated energies in kcal/mol (gas phase, electronic energies; best shapes found)

NOC(C=S)/C=C\C(=O)F  0.0
NOC1CC=C(F)OC1=S  2.9 ± 0.7
NOC(=C=S)CCC(=O)F  4.4 ± 0.7
NOC1=C(S)OC(F)=CC1  12.4 ± 0.7
NOC(C#[S+])C/C=C(\[O-])F  48.9 ± 2.1

COC(C)/C(F)=C(/C)C#N  0.0
COCC/C(F)=C(/C)C#N  0.8 ± 0.7
CO[C@@H]1C[C@]1(F)C(C)=C=N  38.8 ± 0.7

CCNC(O)C(C)(C)F  0.0
CCC(NO)C(C)(C)F  33.0 ± 0.6
CCC([NH2+][O-])C(C)(C)F  51.4 ± 0.6

CCOPNC  0.0
CC[NH+](C)P[O-]  9.9 ± 0.4
CCO[P-][NH2+]C  40.0 ± 0.4